Calculated reactions, lowest barriers found (gas phase, no zero-point energy; products apart; closed-shell steps only)

reactant: OC(S)Cc1ccccc1
product: O.S=CCc1ccccc1
barrier: 41.6 ± 0.7 kcal/mol
reaction energy: +14.2 ± 0.7 kcal/mol

reactant: OC(S)Cc1ccccc1
product: O=CCc1ccccc1.S
barrier: 49.4 ± 0.7 kcal/mol
reaction energy: +13.2 ± 0.7 kcal/mol

reactant: OC(S)Cc1ccccc1
product: O[C@H]1C[C@]2(C=CC=CC2)S1
barrier: 64.2 ± 2.1 kcal/mol
reaction energy: +30.3 ± 0.7 kcal/mol

reactant: OC(S)Cc1ccccc1
product: O[C@H]1CC2=CC=CC[C@H]2S1
barrier: 71.1 ± 0.7 kcal/mol
reaction energy: +16.0 ± 0.7 kcal/mol

reactant: OC(S)Cc1ccccc1
product: Cc1ccccc1.OC=S
barrier: 73.8 ± 0.7 kcal/mol
reaction energy: +11.2 ± 0.7 kcal/mol

reactant: OC(S)Cc1ccccc1
product: S[C@H]1C[C@@]2(C=CC=CC2)O1
barrier: 81.1 ± 0.8 kcal/mol
reaction energy: +41.7 ± 0.7 kcal/mol

reactant: OC(S)Cc1ccccc1
product: S[C@H]1CC2=CC=CC[C@@H]2O1
barrier: 87.5 ± 0.7 kcal/mol
reaction energy: +27.6 ± 0.7 kcal/mol

reactant: OC(S)Cc1ccccc1
product: OC1(S)CC12C=CCC=C2
barrier: 90.8 ± 0.8 kcal/mol
reaction energy: +41.0 ± 0.7 kcal/mol

reactant: C#CCCC(=N)OCc1ccc(N)cc1
product: C=C1CCC(OCc2ccc(N)cc2)=N1
barrier: 80.9 ± 2.3 kcal/mol
reaction energy: -31.1 ± 1.1 kcal/mol

reactant: O[C@H]1CC(F)=NO[C@H]1Cl
product: Cl.FC1=NO[C@H]2O[C@H]2C1
barrier: 44.9 ± 0.6 kcal/mol
reaction energy: +28.3 ± 0.6 kcal/mol

reactant: O[C@H]1CC(F)=NO[C@H]1Cl
product: FC1=NOC(Cl)C=C1.O
barrier: 62.6 ± 0.7 kcal/mol
reaction energy: +13.5 ± 0.6 kcal/mol

reactant: O[C@H]1CC(F)=NO[C@H]1Cl
product: C=C(F)N=O.O/C=C\Cl
barrier: 70.0 ± 0.6 kcal/mol
reaction energy: +50.1 ± 0.6 kcal/mol

reactant: O[C@H]1CC(F)=NO[C@H]1Cl
product: F[C@]12C[C@H](O1)[C@H](Cl)ON2
barrier: 71.5 ± 0.6 kcal/mol
reaction energy: +17.0 ± 0.6 kcal/mol

reactant: O[C@H]1CC(F)=NO[C@H]1Cl
product: C/C(F)=N\OC(Cl)C=O
barrier: 98.1 ± 0.6 kcal/mol
reaction energy: +11.1 ± 0.6 kcal/mol

reactant: C=C(C)C(=O)/N=C(/C)N(C)C
product: C=C(C)/C(=N/C(C)=N/C)OC
barrier: 76.3 ± 0.8 kcal/mol
reaction energy: +20.5 ± 0.8 kcal/mol